Calculated reaction path (gas phase, electronic energies; from a machine-learned potential, ±0.8 kcal/mol)

CBC#CC/C(C)=N/C1CC1 → C=C(CC#CBC)/N=C/CC

Reactant (Å):
C -0.82 -3.89 -2.42
B -2.04 -3.06 -1.90
C -1.89 -1.66 -1.36
C -1.77 -0.53 -0.92
C -1.58 0.83 -0.41
C -0.15 1.10 0.01
C 0.91 0.94 -1.05
N 0.03 1.44 1.22
C 1.35 1.72 1.68
C 1.45 2.71 2.81
C 1.65 1.25 3.08
H 0.15 -3.43 -2.25
H -0.83 -4.90 -2.00
H -0.95 -4.03 -3.50
H -3.13 -3.53 -1.94
H -2.23 1.00 0.45
H -1.87 1.53 -1.20
H 1.33 1.91 -1.31
H 1.72 0.31 -0.70
H 0.49 0.49 -1.95
H 2.17 1.71 0.97
H 2.30 3.36 2.83
H 0.51 3.15 3.13
H 0.86 0.72 3.58
H 2.65 0.90 3.28

Transition state (Å), 56.5 kcal/mol above it:
C -0.83 -3.75 -2.67
B -2.04 -2.96 -2.08
C -1.89 -1.60 -1.46
C -1.77 -0.49 -0.97
C -1.62 0.83 -0.38
C -0.22 1.23 0.03
C 0.91 0.48 -0.32
N -0.17 2.20 0.94
C 1.07 2.49 1.35
C 1.43 2.54 2.76
C 1.77 1.10 2.32
H 0.14 -3.30 -2.49
H -0.82 -4.78 -2.30
H -0.98 -3.84 -3.75
H -3.13 -3.44 -2.14
H -2.28 0.93 0.49
H -1.98 1.57 -1.11
H 1.84 0.99 -0.55
H 1.44 0.58 1.09
H 0.75 -0.43 -0.89
H 1.87 2.68 0.64
H 2.28 3.16 3.03
H 0.60 2.61 3.44
H 1.12 0.39 2.83
H 2.82 0.87 2.35

Product (Å), at -7.5 kcal/mol:
C -1.64 -2.55 -4.25
B -2.67 -1.66 -3.49
C -2.30 -0.91 -2.23
C -1.98 -0.32 -1.22
C -1.59 0.40 -0.01
C -0.21 0.09 0.50
C 0.60 -0.84 -0.02
N 0.10 0.83 1.66
C 1.21 1.44 1.70
C 1.68 2.17 2.91
C 2.91 1.49 3.50
H -0.60 -2.31 -4.03
H -1.81 -3.58 -3.89
H -1.80 -2.58 -5.32
H -3.80 -1.59 -3.88
H -2.31 0.19 0.79
H -1.66 1.47 -0.20
H 1.56 -1.05 0.44
H 3.71 1.43 2.77
H 0.30 -1.42 -0.88
H 1.89 1.43 0.83
H 1.93 3.20 2.64
H 0.86 2.20 3.63
H 2.67 0.48 3.83
H 3.28 2.04 4.36

Changing bonds at start, saddle and product (Å; atoms numbered as listed): C7–H19 1.09, 1.51, 4.75; C9–C11 1.51, 1.84, 2.48; C11–H19 3.90, 1.37, 1.09